Easiest reactions found, calculated (gas phase, no zero-point energy; reactants and products apart; closed-shell steps only)

Start: C=C=C=CC(=C=C)CCC
- C=C1CC#CC=C1CCC: activation energy 1.86 ± 0.02 eV   ΔE = 0.08 ± 0.02 eV
- C=C=C=C/C(C=C)=C\CC: activation energy 3.05 ± 0.02 eV   ΔE = -0.47 ± 0.02 eV
Start: CCO/C=C/F.O=C1CC2=C1S2
- CCO[C@@H](CF)OC1=C2C(=S)[C@H]12: activation energy 1.65 ± 0.04 eV   ΔE = -1.36 ± 0.04 eV
Start: CC[C@@]1(O)C[C@H](C)O1
- CCC(=O)CC(C)O: activation energy 1.70 ± 0.01 eV   ΔE = -0.61 ± 0.01 eV
- C=CC.CCC(=O)O: activation energy 2.27 ± 0.01 eV   ΔE = -0.25 ± 0.01 eV
Start: CC(NO)C(=O)F
- CC(=N)C(=O)F.O: activation energy 2.45 ± 0.02 eV   ΔE = -1.10 ± 0.02 eV
- C[C@@H]1NO[C@@]1(O)F: activation energy 2.47 ± 0.02 eV   ΔE = 0.72 ± 0.02 eV
- CC=N.O=C(O)F: activation energy 2.57 ± 0.02 eV   ΔE = -1.13 ± 0.02 eV
- CC(=C=O)NO.F: activation energy 2.91 ± 0.02 eV   ΔE = 1.57 ± 0.02 eV
- C[C@@H]1N(O)[C@@]1(O)F: activation energy 3.14 ± 0.02 eV   ΔE = 1.30 ± 0.02 eV
Start: C/C(=C/N)CC=O
- C[C@@]1(C=N)C[C@@H]1O: activation energy 1.12 ± 0.02 eV   ΔE = 0.63 ± 0.02 eV
- CC1=CNC(O)C1: activation energy 1.54 ± 0.02 eV   ΔE = -0.15 ± 0.02 eV
- C/C(C=N)=C/CO: activation energy 2.10 ± 0.02 eV   ΔE = 0.41 ± 0.02 eV
- CC(C=N)/C=C\O: activation energy 2.31 ± 0.02 eV   ΔE = 0.23 ± 0.02 eV
- C=C(C)C=N.C=O: activation energy 2.80 ± 0.02 eV   ΔE = 1.19 ± 0.02 eV
- C=C(C=N)CCO: activation energy 3.09 ± 0.02 eV   ΔE = 0.32 ± 0.02 eV
Start: F[C@]12C[C@H](CON1)C2
- C=CCONC(=C)F: activation energy 2.73 ± 0.09 eV   ΔE = 0.61 ± 0.02 eV
- F[C@@]12[CH-][C@@H](CO[NH2+]1)C2: activation energy 3.29 ± 0.02 eV   ΔE = 3.17 ± 0.02 eV
- CC1CON=C(F)C1: activation energy 3.89 ± 0.03 eV   ΔE = -0.84 ± 0.02 eV
Start: C=C=CC(C)(CC)CC
- C#CC.C=C(CC)CC: activation energy 2.65 ± 0.02 eV   ΔE = 1.01 ± 0.02 eV
- C=C=C=C(C)CC.CC: activation energy 5.03 ± 0.02 eV   ΔE = 1.17 ± 0.02 eV
Start: C[C@@H](S)[C@@H](C)NS
- C[C@@H](N)[C@@H](C)SS: activation energy 1.66 ± 0.02 eV   ΔE = -0.67 ± 0.02 eV
- C/C=C(\C)NS.S: activation energy 3.00 ± 0.03 eV   ΔE = 0.77 ± 0.02 eV
- C=CC(C)NS.S: activation energy 3.04 ± 0.02 eV   ΔE = 0.94 ± 0.02 eV
- C=CC(C)S.NS: activation energy 3.28 ± 0.02 eV   ΔE = 0.90 ± 0.02 eV
- CC=S.CCNS: activation energy 3.30 ± 0.02 eV   ΔE = 1.04 ± 0.02 eV
Start: O=NC1(O)CCC1
- N=O.O=C1CCC1: activation energy 1.85 ± 0.02 eV   ΔE = 0.91 ± 0.02 eV
- CCCC(=O)N=O: activation energy 3.57 ± 0.02 eV   ΔE = -0.29 ± 0.09 eV
Start: O=C(F)N1NN1
- N=[NH+]/N=C(\[O-])F: activation energy 1.37 ± 0.09 eV   ΔE = -1.52 ± 0.02 eV
- N=[NH+]/N=C(/[O-])F: activation energy 1.39 ± 0.02 eV   ΔE = -1.34 ± 0.02 eV
- F.O=C1N2NN12: activation energy 2.63 ± 0.02 eV   ΔE = 1.59 ± 0.02 eV
- OC1(F)N2NN21: activation energy 2.70 ± 0.02 eV   ΔE = 0.93 ± 0.02 eV
Start: C=NC(=N)Cl.O=C=C(Br)C1=NOO1
- O=C1NC(Cl)=NCC1(Br)C1=NOO1: activation energy 0.98 ± 0.04 eV   ΔE = -2.71 ± 0.04 eV
Start: CC(C)P(N)CCl
- CC(C)CP(N)Cl: activation energy 2.56 ± 0.02 eV   ΔE = -0.94 ± 0.02 eV
- C=CC.NPCCl: activation energy 3.13 ± 0.09 eV   ΔE = 1.32 ± 0.02 eV
- CC(C)P=N.CCl: activation energy 3.39 ± 0.09 eV   ΔE = 1.34 ± 0.02 eV
- CC(C)=PN.CCl: activation energy 4.07 ± 0.02 eV   ΔE = 1.09 ± 0.02 eV